Lowest calculated barriers found (gas phase, no zero-point energy; products apart; closed-shell steps only)

# CNCOC=S
  C=NC.O=CS   barrier 70 ± 2 kJ/mol; energy change 65 ± 2 kJ/mol
  SC1CNCO1   barrier 331 ± 2 kJ/mol; energy change -12 ± 2 kJ/mol

# CC(=S)ON(C)CC#N
  C/N=C/C#N.CC(=O)S   barrier 130 ± 3 kJ/mol; energy change -96 ± 3 kJ/mol
  C=NCC#N.CC(=O)S   barrier 151 ± 3 kJ/mol; energy change -96 ± 3 kJ/mol
  C=C(S)ON(C)CC#N   barrier 266 ± 3 kJ/mol; energy change 65 ± 3 kJ/mol  ([1,3] hydrogen shift)

# C=C(Br)CN(CBr)SC
  C=NCC(=C)Br.CSBr   barrier 231 ± 9 kJ/mol; energy change 66 ± 3 kJ/mol
  C=C(Br)CNCBr.C=S   barrier 254 ± 3 kJ/mol; energy change 77 ± 3 kJ/mol
  C=C(Br)C/N=C\Br.CS   barrier 273 ± 9 kJ/mol; energy change 44 ± 3 kJ/mol  (loss of methanethiol)
  Br.C=C=CN(CBr)SC   barrier 290 ± 3 kJ/mol; energy change 127 ± 3 kJ/mol  (loss of hydrogen bromide)

# N[C@H](CF)[C@@]1(O)O[C@@H]1S
  NC(CF)C(=O)C=O.S   barrier 130 ± 3 kJ/mol; energy change 6 ± 3 kJ/mol  (loss of hydrogen sulfide)
  NC(CF)C(O)(O)C=S   barrier 144 ± 3 kJ/mol; energy change -58 ± 3 kJ/mol
  N[C@H](CF)C(=O)[C@H](O)S   barrier 160 ± 3 kJ/mol; energy change -72 ± 3 kJ/mol
  N/C(CF)=C(/O)C(O)S   barrier 217 ± 3 kJ/mol; energy change -31 ± 3 kJ/mol

# C[SiH2][C@]12C[C@H](CCC1=S)ON2
  C=C(N[SiH2]C)C(=S)CCC=O   barrier 150 ± 3 kJ/mol; energy change -155 ± 3 kJ/mol
  C[SiH2][C@]12C[C@@H](O)[C@H](CC1=S)N2   barrier 336 ± 9 kJ/mol; energy change -130 ± 3 kJ/mol
  C[SiH2]C1(NO)C=CCCC1=S   barrier 357 ± 3 kJ/mol; energy change 34 ± 3 kJ/mol
  C[SiH3].S=C1CCC2CC1=NO2   barrier 391 ± 9 kJ/mol; energy change 230 ± 3 kJ/mol
  C[SiH2]C1=NOC(C)CCC1=S   barrier 439 ± 3 kJ/mol; energy change 33 ± 3 kJ/mol

# ClC1(Cl)C=C1
  ClC1=CC1Cl   barrier 154 ± 2 kJ/mol; energy change 1 ± 1 kJ/mol  ([1,3] shift of a group)

# O[SiH2]CC/N=C/C=S
  O[SiH2]CCN1C=CS1   barrier 182 ± 9 kJ/mol; energy change 87 ± 2 kJ/mol  (ring closure (ring of 4))
  O[SiH]1CCN1CC=S   barrier 214 ± 2 kJ/mol; energy change -61 ± 2 kJ/mol
  O[SiH2]CCNC=C=S   barrier 285 ± 9 kJ/mol; energy change 64 ± 2 kJ/mol  ([1,3] hydrogen shift)
  O[SiH2]CCN=C=CS   barrier 286 ± 9 kJ/mol; energy change 55 ± 2 kJ/mol  ([1,3] hydrogen shift)

# C=C1C(CO)=CCC1(O)CO
  C=O.CC1=C(O)CC=C1CO   barrier 192 ± 2 kJ/mol; energy change 83 ± 2 kJ/mol  (loss of formaldehyde)
  C[C@]12O[C@@]1(CO)CC=C2CO   barrier 265 ± 2 kJ/mol; energy change 49 ± 2 kJ/mol
  C=C1[C@]2(O)CC[C@@]1(CO)OC2   barrier 282 ± 9 kJ/mol; energy change 13 ± 2 kJ/mol
  C=C=C(CO)CCC(=O)CO   barrier 324 ± 9 kJ/mol; energy change 89 ± 2 kJ/mol
  C=O.CC1=C=CCC1(O)CO   barrier 341 ± 9 kJ/mol; energy change 340 ± 2 kJ/mol  (loss of formaldehyde)
  C=C(C(=O)CO)/C(=C\C)CO   barrier 346 ± 2 kJ/mol; energy change 30 ± 2 kJ/mol
  OCC1=C2COCC2(O)CC1   barrier 356 ± 2 kJ/mol; energy change 7 ± 2 kJ/mol
  C=C1C=CCC1(O)CO.C=O   barrier 396 ± 2 kJ/mol; energy change 87 ± 2 kJ/mol  (loss of formaldehyde)

# FC1(Br)[C-]2[S+]3NC231
  F/C(Br)=C1\[C]NS1   barrier 36 ± 2 kJ/mol; energy change -115 ± 2 kJ/mol
  N=C1C(=S)C1(F)Br   barrier 106 ± 9 kJ/mol; energy change -177 ± 3 kJ/mol

# CO[C@H]1C=CO[C@@](C)(Cl)[SiH2]1
  CO[C@H]1C=CO[C@@H](C)[Si@H]1Cl   barrier 108 ± 3 kJ/mol; energy change -148 ± 3 kJ/mol
  CO[Si@H]1CC=CO[C@@]1(C)Cl   barrier 157 ± 3 kJ/mol; energy change -198 ± 3 kJ/mol
  C=C1OC=CC(OC)[SiH2]1.Cl   barrier 172 ± 3 kJ/mol; energy change 72 ± 3 kJ/mol  (loss of hydrogen chloride)
  CC1(Cl)OC=CC=[SiH]1.CO   barrier 259 ± 3 kJ/mol; energy change 116 ± 3 kJ/mol  (loss of methanol)
  CO[C@H]1C=C[OH+][C@@](C)(Cl)[SiH-]1   barrier 324 ± 3 kJ/mol; energy change 277 ± 3 kJ/mol  (hydrogen shift)

# C[BH2-][S+]1CC1SC
  CBSCCSC   barrier 138 ± 2 kJ/mol; energy change -154 ± 2 kJ/mol
  CBSC(C)SC   barrier 184 ± 2 kJ/mol; energy change -158 ± 2 kJ/mol
  C[BH2-]/[S+]=C/CSC   barrier 211 ± 2 kJ/mol; energy change 11 ± 2 kJ/mol

# CCC1(C(C)=C(N)N)C=CC1
  C=C/C=C(/CC)C(C)=C(N)N   barrier 156 ± 3 kJ/mol; energy change -70 ± 3 kJ/mol  (ring opening)